Lowest calculated barriers found (electronic energies, gas phase; products apart; ±0.6 kcal/mol)

Reactions of CCC(=O)C(=O)C(N)S
- CCC(=O)C(=O)C([NH3+])[S-]: barrier 27.9 kcal/mol, energy change +14.6 kcal/mol
- CC[C@@]1(O)N[C@H](S)C1=O: barrier 53.4 kcal/mol, energy change +14.3 kcal/mol
- CCC(O)=C=O.N=CS: barrier 60.2 kcal/mol, energy change +44.3 kcal/mol
- C/C=C(\O)C(=O)C(N)S: barrier 75.9 kcal/mol, energy change +3.5 kcal/mol